Substituent effects on [R]CS(=O)(=O)Cl with silane (addition), calculated (electronic energies, gas phase; relative to separate molecules; closed-shell steps only; lowest routes found; from a machine-learned potential)

R = chloromethyl: O=S(=O)(Cl)CCCl.[SiH4] → O=S(O)([SiH3])(Cl)CCCl

| R | barrier (kJ/mol) | reaction energy (kJ/mol) |
|---|---|---|
| trimethylsilyl | 307 ± 3 | 175 ± 3 |
| acetoxy | 310 ± 3 | 174 ± 3 |
| acetyl | 316 ± 3 | 179 ± 3 |
| chloromethyl | 315 ± 2 | 171 ± 2 |
| H | 313 ± 2 | 176 ± 2 |
| allyl | 316 ± 3 | 173 ± 3 |
| 4-(trifluoromethyl)phenyl | 314 ± 5 | 168 ± 5 |